Addition, calculated (gas phase, no zero-point energy; relative to separate molecules; ±0.8 kcal/mol)

(reaction energy, barrier; kcal/mol)
- C=COC(=C)Cl.CC#CSN → C=C=C(SN)C(C)OC(=C)Cl: -25.2, 37.8
- CC1(CO)CO1.CC1=CC12CN2 → C[C@H]1[C@H](OC[C@@]2(C)CO2)[C@@]12CN2: -33.9, 47.3
- C=C(N)C(=O)O.N=C=C=O → C=C(N)C(=O)OC([O-])=C=[NH2+]: -21.0, -1.6
- O=C=C1N=N1.SCO/C=N\S → O=C(S/N=C\OCS)C1=NN1: -34.2, 30.2
- COC(F)N=N.O=C1S[C@H]2C[C@@H]12 → CO/C(F)=N/N[C@@]1(O)S[C@H]2C[C@H]21: -13.0, 42.6